[R]CC(C)OC(=O)CCl ([1,3] hydrogen shift): calculated barriers for 6 substituents R (electronic energies, gas phase; closed-shell steps only; lowest routes found; from a machine-learned potential, ±0.6 kcal/mol)

R = isopropyl: CC(C)CC(C)OC(=O)CCl → CC(C)CC(C)O/C(O)=C\Cl

R,barrier / kcal/mol,reaction energy / kcal/mol
silyl,69.5,26.6
methyl,69.5,26.8
bromo,71.1,25.2
2-hydroxyethyl,71.2,23.3
isopropyl,70.3,28.1
H,69.6,26.8